Computed barriers for different R in [R]C=CC=C with hydroxide (hydrogen transfer between molecules) (gas phase, electronic energies; relative to the pair in contact; products in contact; lowest routes found; from a machine-learned potential)

R = trifluoromethyl: C=C/C=C/C(F)(F)F.[OH-] → C=C/[C-]=C/C(F)(F)F.O

| R | barrier (kcal/mol) | reaction energy (kcal/mol) |
|---|---|---|
| silyl | 4.0 ± 0.4 | -0.8 ± 0.4 |
| trifluoromethyl | 6.5 ± 0.6 | 2.3 ± 0.6 |
| bromo | 7.2 ± 0.4 | 1.5 ± 0.4 |
| cyanomethyl | 9.0 ± 0.6 | 7.1 ± 0.6 |
| methoxymethyl | 9.5 ± 0.3 | 5.7 ± 0.3 |
| ethynyl | 10.7 ± 0.3 | 4.6 ± 0.3 |